Calculated reactions (gas phase, electronic energies)

Reactions of C=C(N)C1CCOP1C

| product | barrier (kcal/mol) | kind |
|---|---|---|
| C=POCC/C=C(/C)N | 42.0 ± 0.7 |  |
| CC(=N)C1CCOP1C | 63.6 ± 0.6 | [1,3] hydrogen shift |
| [CH-]=C([NH3+])C1CCOP1C | 74.2 ± 0.6 | [1,3] hydrogen shift |
| CPOCCC1CC1=N | 92.8 ± 2.1 |  |

Reactions of CC/C(F)=C/OCN

| product | barrier (kcal/mol) | kind |
|---|---|---|
| C=N.CCC(F)C=O | 40.7 ± 0.6 |  |
| C=N.CC/C(F)=C/O | 49.9 ± 0.6 |  |

Reactions of C=C(S)CN(N)CC(C)=O

| product | barrier (kcal/mol) | kind |
|---|---|---|
| C=C(S)CN(N)/C=C(/C)O | 51.4 ± 0.7 |  |
| CC1CN(N)CC(=S)CO1 | 54.2 ± 0.7 |  |
| CC(=O)CN(N)CC(C)=S | 56.7 ± 0.7 | [1,3] hydrogen shift |
| CC(=O)CN(N)/C=C(\C)S | 61.2 ± 0.7 |  |
| CC1CN(N)C=C(S)CO1 | 61.4 ± 0.7 |  |
| C=C(S)CN(N)/C=C(\C)O | 68.0 ± 0.7 | [1,3] hydrogen shift |
| C=C=S.CC(=O)CN(C)N | 83.7 ± 0.7 |  |

Reactions of C=C(Cl)N(Cl)PCC

| product | barrier (kcal/mol) | kind |
|---|---|---|
| C=C(Cl)N=[PH](Cl)CC | 30.3 ± 2.1 | [1,2] shift of a group |
| CCP/N=C(\Cl)CCl | 38.5 ± 2.1 | [1,3] shift of a group |
| CCPC/C(Cl)=N/Cl | 39.1 ± 0.7 | [1,3] shift of a group |

Reactions of C=C[C@@H](SCN)[C@H](C)[SiH3]

| product | barrier (kcal/mol) | kind |
|---|---|---|
| C/C=C/C(C)[SiH3].NC=S | 37.6 ± 0.6 |  |
| C/C=C\SCN.C=C[SiH3] | 55.5 ± 0.7 |  |
| C[C@H]([SiH3])[C@@H]1SCN[C@@H]1C | 61.2 ± 0.6 |  |
| C[C@H]([SiH3])[C@H]1CCNCS1 | 63.6 ± 0.6 |  |
| C[C@H]([SiH3])[C@@H]1SCN[C@H]1C | 65.0 ± 0.7 |  |

Reactions of CC(C)(C=O)NS

| product | barrier (kcal/mol) | kind |
|---|---|---|
| C=O.CC(C)=[NH+][S-] | 50.6 ± 0.5 | loss of formaldehyde |
| CC1(C)C(O)N1S | 59.0 ± 0.5 |  |